Reactions found by calculation (gas phase, electronic energies; products apart)

CCCC(=O)/[N:1]=C/[CH2:2][O:3][CH3:4]>>CCCC(=O)[NH:1]C=[CH2:2].[O:3]=[CH2:4]
broken C2-O3, C4-H5; formed N1-H5
barrier 50 ± 1 kcal/mol; reaction energy 0 ± 1 kcal/mol

CC[CH2:1]C(/N=C/COC)=[O:2]>>CC/[CH:1]=C(/N=C/COC)[OH:2]
broken C1-H3; formed O2-H3
barrier 74 ± 1 kcal/mol; reaction energy +14 ± 1 kcal/mol

---

CC(/N=[CH:2]/C1CC[CH2:3]1)=[O:1]>>C/C(=N/[C@H:2]1[C@@H]2CC[C@@H:3]21)[OH:1]
broken C3-H4; formed O1-H4, C2-C3
barrier 46 ± 1 kcal/mol; reaction energy +18 ± 1 kcal/mol

CC(=O)/[N:1]=C/[CH:2]1C[CH2:4][CH2:3]1>>CC(=O)[NH:1]/C=[CH:2]\C[CH:4]=[CH2:3]
broken C2-C3, C4-H5; formed N1-H5
barrier 56 ± 2 kcal/mol; reaction energy -11 ± 1 kcal/mol

CC(=O)/N=[CH:1]/[CH:2]1CC[CH2:3]1>>C1C[CH:3]=[CH:2]1.CC(=O)N=[CH2:1]
broken C1-C2, C3-H4; formed C1-H4
barrier 70 ± 1 kcal/mol; reaction energy +35 ± 1 kcal/mol

CC(=O)/[N:1]=C/[CH:2]1CCC1>>CC(=O)[NH:1]C=[C:2]1CCC1
broken C2-H3; formed N1-H3
barrier 70 ± 1 kcal/mol; reaction energy -6 ± 1 kcal/mol

C1CC(/[CH:3]=N/C([CH3:1])=[O:2])C1>>C1CC([CH2:3]/N=C2\[CH2:1][O:2]2)C1
broken C1-H4; formed C1-O2, C3-H4
barrier 76 ± 1 kcal/mol; reaction energy +40 ± 1 kcal/mol